Calculated start, saddle point and product (electronic energies, gas phase; from a machine-learned potential, ±2 kJ/mol)

N#CC1(F)C=CC1 → C=C/C=C(/F)C#N (ring opening)

11
reactant, positions in Å
N 0.53 1.39 2.52
C 0.46 1.08 1.41
C 0.36 0.64 0.01
F 0.82 1.66 -0.80
C 0.91 -0.73 -0.28
C -0.29 -1.23 -0.58
C -1.03 0.08 -0.41
H 1.92 -1.12 -0.21
H -0.63 -2.22 -0.84
H -1.80 0.11 0.36
H -1.39 0.54 -1.32

11
transition state, 132 kJ/mol above the reactant
N 1.86 2.04 -0.21
C 0.87 1.50 0.04
C -0.38 0.88 0.38
F -1.07 1.63 1.26
C -1.10 0.05 -0.53
C -0.31 -1.06 -0.64
C 0.50 -1.08 0.52
H -2.04 0.32 -1.00
H -0.23 -1.73 -1.48
H 1.53 -1.43 0.51
H 0.02 -1.11 1.49

11
product, -31 kJ/mol relative to the reactant
N 1.66 2.02 0.86
C 0.59 1.67 0.58
C -0.73 1.25 0.25
F -1.66 2.18 0.49
C -1.08 0.06 -0.27
C -0.18 -1.04 -0.57
C 0.91 -1.38 0.12
H -2.13 -0.05 -0.50
H -0.47 -1.65 -1.43
H 1.52 -2.22 -0.19
H 1.22 -0.84 1.00

Bond lengths, start to saddle to product (Å; atoms in order): C3–C7 1.56, 2.15, 3.10


CC(=O)/N=C1/CNC=C=N1 → CC1=N[C@]23CN[C@@H]4N2[C@@]43O1

17
reactant, positions in Å
C 2.24 1.82 1.07
C 0.78 1.64 1.35
O 0.02 2.53 1.66
N 0.35 0.29 1.29
C -0.15 -0.15 0.22
C -0.71 -1.60 0.14
N -1.39 -1.96 -1.10
C -2.07 -0.88 -1.71
C -1.25 0.18 -1.64
N -0.21 0.53 -1.04
H 2.83 1.12 1.66
H 2.42 1.61 0.02
H 2.53 2.84 1.30
H -1.42 -1.67 0.96
H 0.11 -2.29 0.32
H -0.85 -2.56 -1.70
H -3.06 -0.95 -2.12

17
transition state, 121 kJ/mol above the reactant
C 1.14 2.22 1.72
C 0.57 1.27 0.72
O -0.36 1.68 -0.05
N 0.99 -0.00 0.70
C 0.68 -0.66 -0.40
C 0.00 -2.02 -0.39
N -1.37 -1.73 -0.82
C -1.61 -0.38 -0.98
C -0.50 0.35 -1.34
N 0.69 -0.07 -1.68
H 1.60 1.67 2.54
H 1.91 2.81 1.23
H 0.37 2.89 2.08
H 0.00 -2.42 0.62
H 0.50 -2.70 -1.08
H -1.85 -2.41 -1.38
H -2.59 0.03 -0.80

17
product, +21 kJ/mol relative to the reactant
C 1.46 2.27 1.59
C 0.80 1.18 0.85
O -0.43 1.53 0.29
N 1.23 -0.02 0.68
C 0.25 -0.65 -0.14
C -0.39 -2.02 -0.09
N -1.58 -1.77 -0.95
C -1.38 -0.42 -1.43
C -0.72 0.38 -0.41
N 0.10 -0.09 -1.54
H 2.34 1.88 2.09
H 1.75 3.06 0.90
H 0.78 2.69 2.32
H -0.69 -2.28 0.93
H 0.25 -2.80 -0.49
H -1.58 -2.40 -1.74
H -2.02 -0.04 -2.21

Bond lengths, start to saddle to product (Å; atoms in order): O3–C9 4.24, 1.85, 1.38; C5–C9 2.19, 1.81, 1.44; C8–N10 2.42, 2.42, 1.52


C[BH2-]/[NH+]=C(/C)C=O → CBNC(C)C=O ([1,3] hydrogen shift)

17
reactant, positions in Å
C -0.61 -0.78 0.61
C -2.02 -1.25 0.75
N -0.23 0.10 -0.24
C 0.43 -1.37 1.52
O 0.11 -2.18 2.36
H -2.06 -2.32 0.59
H -2.67 -0.75 0.04
H -2.36 -1.07 1.77
H -0.97 0.46 -0.83
H 1.46 -1.03 1.36
C 1.02 1.87 -1.63
B 1.24 0.72 -0.53
H 0.59 1.49 -2.56
H 1.98 2.32 -1.90
H 0.38 2.69 -1.28
H 1.64 1.12 0.54
H 1.90 -0.22 -0.92

17
transition state, 95 kJ/mol above the reactant
C -0.29 -0.89 0.27
C -1.59 -0.51 0.89
N 0.01 -0.80 -1.00
C 0.68 -1.69 1.11
O 0.39 -2.08 2.21
H -2.26 -1.36 0.80
H -2.02 0.34 0.37
H -1.47 -0.29 1.94
H -0.74 -0.37 -1.52
H 1.64 -1.92 0.61
C 0.48 1.76 -1.30
B 1.03 0.53 -0.44
H 0.62 1.61 -2.37
H 1.03 2.66 -1.02
H -0.58 1.98 -1.12
H 0.74 0.71 0.75
H 2.15 0.14 -0.54

17
product, -145 kJ/mol relative to the reactant
C -0.15 -0.39 1.03
C -1.51 -0.13 1.65
N -0.08 0.06 -0.35
C 0.23 -1.86 1.08
O -0.39 -2.71 1.68
H -2.29 -0.65 1.10
H -1.72 0.94 1.65
H -1.53 -0.51 2.68
H -0.85 -0.26 -0.92
H 1.15 -2.12 0.52
C 0.89 1.24 -2.44
B 0.93 0.84 -0.92
H 1.76 0.83 -2.96
H 0.95 2.32 -2.55
H -0.01 0.89 -2.96
H 0.63 0.14 1.57
H 1.81 1.19 -0.20

Changing bonds at start, saddle and product (Å; atoms numbered as listed): B12–H16 1.21, 1.24, 2.61; C1–H16 2.95, 1.96, 1.09